Calculated reactions, lowest barriers found (gas phase, no zero-point energy; from a machine-learned potential, ±0.7 kcal/mol)

C=CC(C#N)N/C=C/SC
→ CSC(C=N)C/C=C/C#N: barrier 37.6 kcal/mol   ΔE = -11.9 kcal/mol  ([3,3] sigmatropic shift)